Calculated start, saddle point and product (gas phase, electronic energies; ±3 kJ/mol)

OC(COC(F)(F)F)Oc1ccccc1 → O=C1C=CC=CC1.O=CCOC(F)(F)F

Start (Å)
C -0.138 1.025 -0.810
C -1.118 1.374 -1.904
O 0.975 1.843 -1.017
O 0.171 -0.343 -0.951
C 0.839 -0.868 0.136
C 0.132 -1.219 1.282
C 0.815 -1.762 2.363
C 2.192 -1.959 2.298
C 2.886 -1.612 1.144
C 2.213 -1.062 0.057
O -2.361 0.692 -1.699
C -3.334 1.433 -1.161
F -2.978 1.982 0.011
F -4.383 0.660 -0.955
F -3.706 2.447 -1.950
H -0.569 1.192 0.181
H -0.725 1.025 -2.855
H -1.263 2.450 -1.941
H 1.596 1.700 -0.298
H -0.939 -1.078 1.307
H 0.272 -2.041 3.254
H 2.718 -2.387 3.138
H 3.954 -1.771 1.087
H 2.729 -0.796 -0.854

Saddle point (Å), 192 kJ/mol above the start
C -0.353 1.069 -0.511
C -0.964 1.369 -1.855
O 0.848 1.404 -0.317
O -0.360 -0.855 -0.689
C 0.474 -1.256 0.190
C 0.044 -1.851 1.418
C 0.951 -2.129 2.401
C 2.336 -1.826 2.258
C 2.787 -1.267 1.103
C 1.868 -0.911 0.054
O -2.380 1.168 -1.830
C -3.097 2.265 -1.567
F -2.712 2.871 -0.433
F -4.365 1.921 -1.446
F -3.001 3.186 -2.533
H -1.048 0.994 0.328
H -0.563 0.685 -2.594
H -0.725 2.394 -2.134
H 1.531 0.345 0.106
H -1.006 -2.080 1.527
H 0.611 -2.589 3.320
H 3.017 -2.063 3.061
H 3.841 -1.065 0.967
H 2.247 -0.849 -0.961

Product (Å), 102 kJ/mol from the start
C -0.720 1.640 -0.254
C -1.246 1.606 -1.669
O 0.417 1.948 0.000
O -0.259 -1.141 -0.648
C 0.583 -1.451 0.183
C 0.250 -2.290 1.334
C 1.197 -2.646 2.225
C 2.583 -2.225 2.100
C 2.969 -1.440 1.086
C 2.004 -0.949 0.061
O -2.678 1.583 -1.690
C -3.256 2.789 -1.643
F -2.809 3.528 -0.616
F -4.557 2.628 -1.509
F -3.032 3.507 -2.748
H -1.436 1.337 0.526
H -0.927 0.668 -2.114
H -0.852 2.443 -2.241
H 1.944 0.144 0.101
H -0.776 -2.615 1.422
H 0.929 -3.274 3.064
H 3.292 -2.559 2.843
H 4.002 -1.129 0.996
H 2.354 -1.177 -0.948

Changing bonds at start, saddle and product (Å; atoms numbered as listed): C1-O4 1.41, 1.93, 2.85; O3-H19 0.96, 1.33, 2.36; C10-H19 2.85, 1.30, 1.10


CC(C)CC(O)CO → CC(C)/C=C\CO.O (loss of water)

Start (Å)
C 0.896 -1.243 -0.145
C 0.002 -0.480 0.825
O 2.159 -0.592 -0.318
C 0.348 -1.389 -1.547
O 1.202 -2.187 -2.342
C -0.372 0.951 0.412
C -1.701 0.998 -0.336
C -0.438 1.856 1.636
H 1.064 -2.250 0.249
H 0.529 -0.453 1.784
H -0.906 -1.067 0.998
H 2.640 -0.629 0.510
H -0.619 -1.887 -1.519
H 0.221 -0.399 -1.992
H 2.084 -1.821 -2.235
H 0.418 1.326 -0.245
H -1.924 2.014 -0.662
H -2.512 0.675 0.321
H -1.708 0.355 -1.214
H 0.529 1.911 2.137
H -1.166 1.473 2.354
H -0.738 2.868 1.363

Saddle point (Å), 278 kJ/mol above the start
C 0.476 -1.332 -0.227
C -0.047 -0.407 0.703
O 2.389 -0.829 0.256
C 0.664 -1.077 -1.683
O 1.745 -1.792 -2.211
C -0.641 0.930 0.311
C -2.066 0.772 -0.216
C -0.615 1.874 1.510
H 0.587 -2.367 0.069
H 1.248 -0.337 0.869
H -0.460 -0.847 1.607
H 2.892 -1.463 0.781
H -0.242 -1.428 -2.186
H 0.753 -0.005 -1.867
H 2.477 -1.559 -1.620
H -0.028 1.374 -0.475
H -2.493 1.738 -0.487
H -2.703 0.326 0.550
H -2.097 0.128 -1.094
H 0.404 2.030 1.863
H -1.199 1.458 2.332
H -1.043 2.842 1.252

Product (Å), 29 kJ/mol from the start
C 0.046 -1.569 -0.330
C -0.485 -0.680 0.519
O 2.748 -0.059 0.294
C 0.520 -1.302 -1.728
O 1.865 -1.708 -1.921
C -0.749 0.778 0.265
C -2.215 0.987 -0.117
C -0.396 1.602 1.501
H 0.162 -2.597 -0.003
H 1.951 -0.440 0.682
H -0.803 -1.041 1.494
H 3.461 -0.303 0.886
H -0.072 -1.898 -2.423
H 0.383 -0.253 -1.998
H 2.408 -1.160 -1.341
H -0.126 1.117 -0.563
H -2.424 2.045 -0.275
H -2.871 0.629 0.679
H -2.464 0.444 -1.027
H 0.655 1.492 1.766
H -1.000 1.287 2.353
H -0.591 2.660 1.326

Bond lengths, start to saddle to product (Å; atoms in order): C1-O3 1.43, 2.04, 3.16; C2-H10 1.09, 1.31, 2.45; O3-H10 2.66, 1.39, 0.96